Computed reactions, easiest found (electronic energies, gas phase; products apart; machine-learned potential)

reaction, reaction energy, barrier (kJ/mol)
COC(O)(CCN)N(C)C>>CN(C)C(=O)CCN.CO  -14 ± 3  137 ± 3
COC(O)(CCN)N(C)C>>CNC.COC(=O)CCN  -13 ± 3  140 ± 3
COC(O)(CCN)N(C)C>>CN(C)/C(O)=C/CN.CO  90 ± 3  180 ± 3
COC(O)(CCN)N(C)C>>C=CC(O)(OC)N(C)C.N  68 ± 3  267 ± 3
COC(O)(CCN)N(C)C>>C.CN(C)[C@@]1(O)C[C@@H](N)O1  39 ± 3  365 ± 3
COC(O)(CCN)N(C)C>>C/N=C(/CCN)OC.CO  72 ± 3  380 ± 3
COC(O)(CCN)N(C)C>>C/N=C(\O)CCN.COC  64 ± 3  408 ± 3
COC(O)(CCN)N(C)C>>COC(O)(CN)CN(C)C  6 ± 3  422 ± 3
COC(O)(CCN)N(C)C>>CN(C)C1(O)CCCO1.N  -28 ± 3  443 ± 9
COC(O)(CCN)N(C)C>>C=N.COC(C)(O)N(C)C  90 ± 3  450 ± 3
COC(O)(COC(F)(F)F)C1CC1>>CO.O=C(COC(F)(F)F)C1CC1  48 ± 4  192 ± 4
COC(O)(COC(F)(F)F)C1CC1>>COC(COC(F)(F)F)=C1CC1.O  122 ± 4  318 ± 4
COC(O)(COC(F)(F)F)C1CC1>>CO.OC(COC(F)(F)F)=C1CC1  141 ± 4  319 ± 4
COC(O)(COC(F)(F)F)C1CC1>>C=C(C)C(O)(COC(F)(F)F)OC  -27 ± 4  332 ± 9
NC1=C=CC(O)(CF)CO1>>N=C1C=CC(O)(CF)CO1  -171 ± 3  111 ± 3
NC1=C=CC(O)(CF)CO1>>C#CC(N)=O.C=C(O)CF  -16 ± 3  148 ± 3
NC1=C=CC(O)(CF)CO1>>NC#CCC(O)(C=O)CF  -40 ± 3  246 ± 3
NC1=C=CC(O)(CF)CO1>>N=C=C=CC(O)(CO)CF  12 ± 3  247 ± 3
NC1=C=CC(O)(CF)CO1>>NC1=C2CC(CF)(CO2)O1  66 ± 3  285 ± 3
NC1=C=CC(O)(CF)CO1>>NC1=C[C@@H]2O[C@]2(CF)CO1  -93 ± 3  290 ± 3
NCO/C(N)=C/C(=O)SS>>N=C(/C=C(\O)SS)OCN  47 ± 3  56 ± 3
NCO/C(N)=C/C(=O)SS>>C=N.NC(=O)CC(=O)SS  24 ± 3  109 ± 3
NCO/C(N)=C/C(=O)SS>>N=C(C=C=O)OCN.SS  140 ± 3  162 ± 3
NCO/C(N)=C/C(=O)SS>>C=N.N/C(O)=C\C(=O)SS  63 ± 3  174 ± 3
NCO/C(N)=C/C(=O)SS>>NCC(C(N)=O)C(=O)SS  -70 ± 3  180 ± 3
NCO/C(N)=C/C(=O)SS>>NCOC(N)=C=C(O)SS  171 ± 3  325 ± 3